Computed activation energies (gas phase, electronic energies; relative to separate molecules; closed-shell steps only)

product, barrier (kcal/mol)

Reactions of CNC(CN)C(C)C
CC(C)/C=C/N.CN	70 ± 1  (loss of methylamine)
C=C(NC)C(C)C.N	73 ± 1  (loss of ammonia)
CC(C)=CCN.CN	76 ± 1  (loss of methylamine)
C=N.CNCC(C)C	100 ± 1
C/N=C/CN.CCC	101 ± 1

Reactions of BrCC1C=CC1
C=C/C=C/CBr	34 ± 1  (ring opening)
BrC1CC=CC1	56 ± 1
Br.C=C1C=CC1	59 ± 1  (loss of hydrogen bromide)
Br[C@H]1C[C@H]2C[C@H]21	60 ± 1
Br[C@H]1[C@@H]2CC[C@H]12	77 ± 1

Reactions of CSSC(O)C(C)(C)CS
CC(C)(C=O)CS.CSS	49 ± 1
C=S.CSSC(O)C(C)C	80 ± 1
CC[C@](C)(S)[C@@H](O)SSC	84 ± 1
CSSC(O)CC(C)(C)S	86 ± 2
CC(C)CS.CSSC=O	93 ± 1

Reactions of CC1C(O)=C1F.N#C[C@@H]1[C@@H]2N[C@H]12
C[C@H]1C(=O)[C@]1(F)C(=N)[C@H]1[C@H]2N[C@H]21	25 ± 1  (addition)
CC1=C(F)[C@]1(O)/N=C/[C@@H]1[C@@H]2N[C@H]12	41 ± 1  (addition)

Reactions of CC(C)/N=C/F.NC/C=C/ON
CC(C)=N[C@H](F)[C@H](CN)CON	42 ± 1  (addition)

Reactions of C#CCSSNC#N
C=C=CSSNC#N	44 ± 1  ([1,3] shift of a group)

Reactions of BNC=O.CCSC(O)=S
BNC(O)SC(=O)SCC	9 ± 1  (addition)
CC/[S+]=C(/S)O[BH2-]NC=O	24 ± 1  (addition)
CC[S+]1[BH2-]N=COC1(O)S	43 ± 1
BN[C@H](O)[C@H](C)SC(O)=S	76 ± 1  (addition)

Reactions of BrC1=NNCC1.SC1CO1
Br[C@]1(S[C@H]2CO2)CCNN1	41 ± 1  (addition)
Br[C@H]1CCNN1S[C@@H]1CO1	84 ± 1  (addition)